Calculated reaction path (gas phase, no zero-point energy; machine-learned potential, ±3 kJ/mol)

O=C1C=C(Cl)CC1C#CCl → ClC1=Cc2oc(Cl)cc2C1

Reactant (Å):
O -2.028 1.421 0.362
C -0.939 0.924 0.500
C 0.266 1.557 1.056
C 1.283 0.691 0.986
Cl 2.881 0.991 1.511
C 0.945 -0.634 0.376
C -0.575 -0.538 0.137
C -0.993 -0.893 -1.210
C -1.316 -1.180 -2.334
Cl -1.766 -1.579 -3.856
H 0.293 2.564 1.438
H 1.216 -1.451 1.043
H 1.493 -0.772 -0.555
H -1.109 -1.165 0.855

Transition state (Å), 270 kJ/mol above it:
O -1.691 0.739 -0.809
C -0.644 0.588 -0.026
C 0.134 1.461 0.803
C 1.237 0.742 1.125
Cl 2.492 1.267 2.155
C 1.270 -0.640 0.508
C -0.052 -0.658 -0.216
C -0.771 -1.385 -1.338
C -1.774 -0.459 -1.537
Cl -3.107 -0.490 -2.584
H -0.096 2.466 1.114
H 1.387 -1.408 1.272
H 2.106 -0.727 -0.186
H -0.840 -1.558 0.026

Product (Å), at -92 kJ/mol:
O -1.691 0.799 -0.778
C -0.525 0.687 -0.100
C 0.268 1.598 0.698
C 1.311 0.854 1.128
Cl 2.594 1.400 2.120
C 1.259 -0.580 0.638
C -0.004 -0.562 -0.165
C -0.913 -1.332 -0.953
C -1.900 -0.454 -1.286
Cl -3.314 -0.654 -2.197
H 0.079 2.635 0.910
H 1.222 -1.269 1.484
H 2.148 -0.817 0.053
H -0.881 -2.367 -1.243

Bond lengths, start to saddle to product (Å; atoms in order): C7–H14 1.09, 1.22, 2.28; O1–C9 3.81, 1.40, 1.37; C8–H14 2.09, 1.38, 1.07


O=C(F)N1[C@@H]2CN[C@H]1C2 → [O-]/C(F)=N/C1CC=[NH+]C1 (ring opening)

Reactant (Å):
O -2.039 -1.796 -0.427
C -0.996 -1.437 -0.870
F -0.140 -2.306 -1.446
N -0.497 -0.173 -0.933
C 0.917 0.174 -0.589
C 1.009 -0.294 0.873
N -0.282 0.263 1.378
C -0.815 0.827 0.142
C 0.390 1.613 -0.398
H 1.695 -0.101 -1.290
H 1.859 0.144 1.393
H 1.056 -1.379 0.959
H -0.889 -0.481 1.701
H -1.829 1.203 0.203
H 0.907 2.247 0.313
H 0.184 2.104 -1.341

Transition state (Å), 91 kJ/mol above it:
O -1.816 -2.224 -1.447
C -0.805 -1.606 -1.272
F 0.397 -2.348 -1.252
N -0.595 -0.304 -1.101
C 0.699 0.126 -0.609
C 0.890 -0.350 0.854
N -0.279 0.325 1.466
C -0.772 1.172 0.598
C 0.300 1.582 -0.366
H 1.565 -0.081 -1.233
H 1.816 0.001 1.308
H 0.793 -1.425 0.971
H -0.874 -0.143 2.129
H -1.743 1.620 0.753
H 1.044 2.212 0.131
H -0.093 2.051 -1.258

Product (Å), at 72 kJ/mol:
O -1.229 -2.536 -2.148
C -0.485 -1.772 -1.600
F 0.800 -2.330 -1.227
N -0.604 -0.509 -1.247
C 0.516 0.073 -0.582
C 0.636 -0.442 0.874
N -0.357 0.414 1.555
C -0.657 1.464 0.884
C 0.132 1.551 -0.363
H 1.478 -0.028 -1.085
H 1.608 -0.265 1.335
H 0.353 -1.485 0.967
H -0.809 0.168 2.424
H -1.391 2.163 1.260
H 0.990 2.207 -0.182
H -0.453 1.935 -1.194

Changing bonds at start, saddle and product (Å; atoms numbered as listed): N4–C8 1.50, 2.26, 2.90